Easiest reactions found, calculated (gas phase, no zero-point energy; relative to separate molecules; products apart, ions in contact; closed-shell steps only)

**CC(C)NC=S**

| product | reaction energy (kJ/mol) | barrier (kJ/mol) | kind |
|---|---|---|---|
| CC(C)/N=C/S | 47 ± 2 | 164 ± 2 | [1,3] hydrogen shift |
| C=CC.N=CS | 144 ± 2 | 253 ± 2 | loss of propene |
| CC(C)SC=N | 38 ± 2 | 278 ± 2 | [1,3] shift of a group |
| C=S.CC(C)=N | 143 ± 2 | 295 ± 2 |  |
| C=CC.NC=S | 97 ± 2 | 350 ± 2 | loss of propene |
| CC(C)N=C=S.[H][H] | 102 ± 2 | 379 ± 2 | loss of hydrogen |

**C[C@@H]1C2=C=CNO[C@]21C**

| product | reaction energy (kJ/mol) | barrier (kJ/mol) | kind |
|---|---|---|---|
| CC(=O)C(C)C#CC=N | -379 ± 3 | 6 ± 3 |  |

**CCCC(OO)=C(C)C**

| product | reaction energy (kJ/mol) | barrier (kJ/mol) | kind |
|---|---|---|---|
| C=C.C=C(OO)C(C)C | 110 ± 2 | 260 ± 2 | loss of ethylene |

**C=C(C)C(Cl)OCCN**

| product | reaction energy (kJ/mol) | barrier (kJ/mol) | kind |
|---|---|---|---|
| CC(C)=CCl.NCC=O | 25 ± 3 | 232 ± 3 |  |
| C=C(C)C=O.CC=[NH2+].[Cl-] | 8 ± 3 | 266 ± 3 |  |
| C[C@@H]1C[C@]1(Cl)OCCN | 38 ± 3 | 331 ± 3 |  |
| CC1(C)[C@H](Cl)OC[C@@H]1N | -80 ± 3 | 373 ± 3 |  |

**C#C/C(O)=C(\C#CC)CC**

| product | reaction energy (kJ/mol) | barrier (kJ/mol) | kind |
|---|---|---|---|
| CCC1=C=C(C)C=C=C1O | 69 ± 9 | 141 ± 2 | ring closure (ring of 6) |
| CCC1=C=C(C)C2=CC12O | 273 ± 2 | 312 ± 2 |  |

**O=C[C@@H]1[C@H](F)NO[SiH2][C@@H]1O**

| product | reaction energy (kJ/mol) | barrier (kJ/mol) | kind |
|---|---|---|---|
| O=C[C@@H]1[C@H](F)N[Si@@H](O)[C@@H]1O | -313 ± 3 | 215 ± 3 |  |
| [O-]/C=C1/[C@H](F)[NH2+]O[SiH2][C@@H]1O | 162 ± 3 | 250 ± 3 | hydrogen shift |
| O=C[C@@H]1[C@H](F)N[Si@H](O)[C@@H]1O | -324 ± 3 | 332 ± 3 |  |

**C=CC#CC.O=C(F)C(=O)F**

| product | reaction energy (kJ/mol) | barrier (kJ/mol) | kind |
|---|---|---|---|
| CC1=C=CCOC1(F)C(=O)F | 31 ± 3 | 113 ± 3 | [4+2] cycloaddition |
| CC1=C=CCC(F)(C(=O)F)O1 | 8 ± 3 | 121 ± 3 | [4+2] cycloaddition |
| C=C=C(C=C)C(O)(F)C(=O)F | -42 ± 3 | 123 ± 3 | addition |
| C=C=C=C(C)C(O)(F)C(=O)F | -19 ± 3 | 138 ± 3 | addition |
| CC(=C=CCF)C(=O)C(=O)F | -68 ± 3 | 213 ± 3 |  |

**C=C1CN1C(C)N**

| product | reaction energy (kJ/mol) | barrier (kJ/mol) | kind |
|---|---|---|---|
| CC1=NC1.CC=N | 51 ± 2 | 169 ± 2 |  |
| C=CN.CC1=NC1 | 63 ± 2 | 205 ± 2 |  |
| C=C1CN1.CC=N | 85 ± 2 | 228 ± 2 |  |

**C#C[C@@H]1CS[C@@H]1C**

| product | reaction energy (kJ/mol) | barrier (kJ/mol) | kind |
|---|---|---|---|
| C=C=CCSC=C | 18 ± 2 | 203 ± 2 |  |

**COC(C)(O)C(O)(O)C(C)C**

| product | reaction energy (kJ/mol) | barrier (kJ/mol) | kind |
|---|---|---|---|
| CC(=O)C(O)(O)C(C)C.CO | 37 ± 2 | 194 ± 2 | loss of methanol |
| COC(C)(O)C(=O)C(C)C.O | 26 ± 2 | 196 ± 2 | loss of water |

**C=C(C=N)C1CNC1**

| product | reaction energy (kJ/mol) | barrier (kJ/mol) | kind |
|---|---|---|---|
| C=NC/C=C(\C)C=N | -38 ± 2 | 218 ± 9 |  |
| N=CC1=CCNCC1 | -93 ± 2 | 247 ± 9 | [1,3] shift of a group |
| C=C1C2CN(C2)C1N | 13 ± 2 | 292 ± 2 |  |
| C=C(C=N)[C-]1C[NH2+]C1 | 222 ± 3 | 299 ± 2 | hydrogen shift |
| CC1(C2CNC2)C=N1 | 101 ± 2 | 307 ± 9 |  |
| C=C(C=N)C(C)C=N | -60 ± 2 | 316 ± 9 |  |

**CCC(=C=O)/C=C(/C)N**

| product | reaction energy (kJ/mol) | barrier (kJ/mol) | kind |
|---|---|---|---|
| CC/C(C=O)=C/C(C)=N | -7 ± 3 | 141 ± 3 | [1,5] hydrogen shift |
| CCC1=CC(C)(N)C1=O | 8 ± 3 | 159 ± 3 | ring closure (ring of 4) |
| C/C=C(C=O)/C=C(/C)N | -11 ± 3 | 280 ± 3 | [1,3] hydrogen shift |